Calculated reactions and barriers (electronic energies, gas phase; products apart; machine-learned potential, ±0.7 kcal/mol)

CC[C:1](CC)=C(N)[N:2](C)[CH2:3][OH:4] → CC[CH:1](CC)/C(N)=[N:2]/C.[CH2:3]=[O:4] (loss of formaldehyde): broken N2-C3, O4-H5; formed C1-H5; barrier 25.9 kcal/mol, reaction energy +8.5 kcal/mol

C/C(C#[C:1]S/C(C)=C/F)=C/[OH:2] → CC(=C=[CH:1]S/C(C)=C/F)C=[O:2] ([1,5] hydrogen shift): broken O2-H3; formed C1-H3; barrier 36.4 kcal/mol, reaction energy -5.4 kcal/mol

C/C(=C/O)[C:1]#C[S:2]/[C:3](=C/F)[CH3:4] → C/C(=C/O)[CH:1]=C=[S:2].FC=[C:3]=[CH2:4] (fragmentation): broken S2-C3, C4-H5; formed C1-H5; barrier 60.8 kcal/mol, reaction energy +33.8 kcal/mol

C/C(C#C[S:1]/[C:2](C)=C/F)=[CH:3]/O → CC(=C=C=[S:1])[CH:3](O)/[C:2](C)=C/F ([1,5] shift of a group): broken S1-C2; formed C2-C3; barrier 69.1 kcal/mol, reaction energy +2.1 kcal/mol

COC(=[CH2:1])[N:2](C(C)C)[CH2:3][OH:4] → CO/C([CH3:1])=[N:2]\C(C)C.[CH2:3]=[O:4] (loss of formaldehyde): broken N2-C3, O4-H5; formed C1-H5; barrier 27.0 kcal/mol, reaction energy +9.2 kcal/mol

C=C(OC)[N:1](C(C)C)[CH2:2][OH:3] → C=C(OC)[NH:1]C(C)C.[CH2:2]=[O:3] (loss of formaldehyde): broken N1-C2, O3-H4; formed N1-H4; barrier 43.2 kcal/mol, reaction energy +16.1 kcal/mol

COC(=[CH2:1])[N:2](CO)[CH:3](C)[CH3:4] → CO/C([CH3:1])=[N:2]/CO.C[CH:3]=[CH2:4] (loss of propene): broken N2-C3, C4-H5; formed C1-H5; barrier 60.6 kcal/mol, reaction energy +9.4 kcal/mol

COC(=[CH2:1])[N:2](C(C)C)[CH2:3]O → CO/C([CH2:1][CH2:3]O)=[N:2]\C(C)C ([1,3] shift of a group): broken N2-C3; formed C1-C3; barrier 81.1 kcal/mol, reaction energy -9.2 kcal/mol

CO[C:2](N(C[OH:3])C(C)C)=[CH2:1] → CO[CH:2]1N(C(C)C)C[O:3][CH2:1]1 (rearrangement): broken O3-H4; formed C1-O3, C2-H4; barrier 90.5 kcal/mol, reaction energy -2.6 kcal/mol